Substituent effects on [R]NC(=O)NF ([1,3] hydrogen shift), computed (gas phase, no zero-point energy; closed-shell steps only; lowest routes found; machine-learned potential, ±0.6 kcal/mol)

R = carboxy: O=C(O)NC(=O)NF → O=C(O)/N=C(/O)NF

R,barrier / kcal/mol,reaction energy / kcal/mol
4-cyanophenyl,47.9,12.7
formyl,44.9,14.7
methoxy,44.4,5.1
trifluoromethyl,48.4,13.1
carboxy,42.1,11.2
cyclobutyl,53.3,18.3